Calculated reactions, lowest barriers found (gas phase, electronic energies; products apart; closed-shell steps only; ±2 kJ/mol)

From O=C1[SiH2]NCCN1O

| product | barrier (kJ/mol) | reaction energy (kJ/mol) |
|---|---|---|
| O.O=C1N=CCN[SiH2]1 | 301 | -34 |
| C=CN[SiH2]/C(O)=N/O | 301 | 47 |
| C=CN(O)C(=O)[SiH2]N | 302 | 29 |

From C=C(/N=C\C)N(/C=N/C)NC

| product | barrier (kJ/mol) | reaction energy (kJ/mol) |
|---|---|---|
| C=N.C\C=N/C(C)=N\C=N\C | 206 | -27 |
| C/N=C/N=N/C.C=[C-]/[NH+]=C\C | 346 | 294 |